Calculated reactions (gas phase, no zero-point energy; products apart; closed-shell steps only)

C#CCc1c[cH:1]c([O:2][C:3](=O)[CH3:4])s1>>C#CCC1=C[CH2:1]C(=[O:2])S1.O=[C:3]=[CH2:4]
broken O2–C3, C4–H5; formed C1–H5
Ea = 59.3 ± 0.8 kcal/mol; reaction energy 28.6 ± 0.8 kcal/mol

C#CCc1ccc([O:1][C:2](=O)[CH3:3])s1>>C#CCc1ccc([OH:1])s1.O=[C:2]=[CH2:3]
broken O1–C2, C3–H4; formed O1–H4
Ea = 66.9 ± 0.9 kcal/mol; reaction energy 35.5 ± 0.8 kcal/mol

C#C[CH2:3][c:2]1sc(OC(C)=O)c[cH:1]1>>C#C[C@H:3]1[C@@H:1]2C=C(OC(C)=O)S[C@@H:2]21
broken C3–H4; formed C1–C3, C2–H4
Ea = 71.9 ± 2.2 kcal/mol; reaction energy 21.6 ± 0.8 kcal/mol

CC(=O)Oc1ccc([CH2:1][C:2]#[CH:3])s1>>CC(=O)Oc1ccc([CH:1]2[CH:2]=[CH:3]2)s1
broken C1–H4; formed C1–C3, C2–H4
Ea = 72.0 ± 0.8 kcal/mol; reaction energy 17.9 ± 0.8 kcal/mol

Oc1c[cH:1][c:3](-c2ccccc2)[s:2]1>>OC(C=[C:1]=[CH:3]c1ccccc1)=[S:2]
broken C1–H4, S2–C3; formed C3–H4
Ea = 95.1 ± 0.8 kcal/mol; reaction energy 28.6 ± 0.8 kcal/mol